Calculated start, saddle point and product (electronic energies, gas phase; machine-learned potential, ±3 kJ/mol)

CC[C@@H]1C[C@H]1C(=N)CCl → CCC1C/C1=C(\N)CCl ([1,3] hydrogen shift)

Reactant (Å):
C 2.296 -1.393 -0.354
C 1.525 -1.083 0.923
C 0.496 -0.004 0.713
C -0.720 0.069 1.574
C -0.843 -0.393 0.136
C -1.560 0.417 -0.876
N -2.416 -0.160 -1.619
C -1.171 1.879 -0.953
Cl -2.248 2.843 -1.981
H 3.038 -2.173 -0.189
H 1.619 -1.727 -1.139
H 2.816 -0.507 -0.717
H 1.019 -1.982 1.280
H 2.215 -0.777 1.712
H 0.900 0.948 0.388
H -0.852 -0.691 2.331
H -1.116 1.039 1.835
H -1.013 -1.453 -0.001
H -2.839 0.513 -2.258
H -0.171 1.967 -1.372
H -1.173 2.339 0.032

Transition state (Å), 289 kJ/mol above it:
C 2.387 -1.390 -0.293
C 1.578 -1.122 0.969
C 0.574 -0.017 0.764
C -0.663 0.053 1.590
C -0.743 -0.383 0.121
C -1.432 0.507 -0.791
N -2.324 -0.220 -1.382
C -1.166 1.949 -1.028
Cl -2.304 2.729 -2.155
H 3.100 -2.199 -0.147
H 1.723 -1.662 -1.112
H 2.947 -0.502 -0.591
H 1.034 -2.023 1.258
H 2.245 -0.867 1.796
H 1.014 0.944 0.501
H -0.842 -0.723 2.322
H -1.028 1.032 1.875
H -1.880 -1.155 -0.717
H -3.042 0.169 -1.987
H -0.165 2.056 -1.440
H -1.210 2.492 -0.086

Product (Å), at 45 kJ/mol:
C 2.386 -0.511 -0.494
C 1.577 -1.051 0.679
C 0.578 -0.048 1.207
C -0.718 -0.561 1.854
C -0.717 0.114 0.553
C -1.434 0.592 -0.456
N -2.833 0.526 -0.521
C -0.790 1.354 -1.559
Cl -1.019 0.521 -3.143
H 3.135 -1.231 -0.821
H 1.737 -0.298 -1.344
H 2.904 0.408 -0.220
H 1.037 -1.948 0.370
H 2.249 -1.345 1.489
H 1.012 0.833 1.669
H -0.849 -1.635 1.886
H -1.099 -0.028 2.715
H -3.220 -0.134 0.134
H -3.167 0.336 -1.455
H 0.276 1.441 -1.400
H -1.243 2.335 -1.679

Changing bonds at start, saddle and product (Å; atoms numbered as listed): C5–H18 1.08, 1.61, 2.55; N7–H18 2.50, 1.23, 1.01